Computed reactions and their energies (gas phase, electronic energies; reactants and products apart)

# N#CC1=CCS1.NOC(=S)Cl

| product | reaction energy (kcal/mol) | kind |
|---|---|---|
| N#CC1=[S+]C[C@@H]1[C@@]([S-])(Cl)ON | 24 ± 2 | addition |
| NO[C@@]1(Cl)N=C=C2SC[C@H]2S1 | 23 ± 1 | [4+2] cycloaddition |
| N#C[C@@]1(S[C@@H](Cl)ON)C=CS1 | -7 ± 1 | addition |

# C#CC(=O)C1=C(C(N)OC)C1

| product | reaction energy (kcal/mol) | kind |
|---|---|---|
| C#C/C([O-])=C1\CC1C(=[NH2+])OC | 1 ± 1 | [1,2] hydrogen shift |
| C#CC(=O)C1=C(C=N)C1.CO | 16 ± 1 | loss of methanol |

# CNOC#CC(C)=N

| product | reaction energy (kcal/mol) | kind |
|---|---|---|
| C=N.CC(=N)C=C=O | -53 ± 1 |  |
| CNC(=C=O)C(C)=N | -67 ± 1 | [1,3] shift of a group |